Calculated reactions, lowest barriers found (electronic energies, gas phase; relative to separate molecules; products in contact; closed-shell steps only)

# C/C=C(\N)OP.C=CSCBr
1. C/C=C(\N)OPCCSCBr; barrier 1.03 ± 0.03 eV; reaction energy -1.24 ± 0.03 eV
2. C=C[C@@](N)(OP)[C@@H](C)SCBr; barrier 1.52 ± 0.03 eV; reaction energy -1.01 ± 0.03 eV
3. C[C@@H](C(N)=O)[C@@H](CP)SCBr; barrier 1.70 ± 0.03 eV; reaction energy -2.02 ± 0.03 eV
4. C/C=C(\[NH-])OP.C/C=[S+]/CBr; barrier 2.19 ± 0.03 eV; reaction energy +1.55 ± 0.09 eV

* * *

# CC(=[OH+])B(O)O
1. C.[O+]#CB(O)O; barrier 3.04 ± 0.02 eV; reaction energy +0.70 ± 0.02 eV
2. C=C([OH2+])B(O)O; barrier 3.07 ± 0.02 eV; reaction energy +0.81 ± 0.02 eV
3. CC=[OH+].O=BO; barrier 3.12 ± 0.02 eV; reaction energy +0.90 ± 0.02 eV
4. CC1([OH2+])OB1O; barrier 3.23 ± 0.02 eV; reaction energy +2.29 ± 0.02 eV
5. CC#[O+].OBO; barrier 3.50 ± 0.02 eV; reaction energy +0.95 ± 0.02 eV

* * *

# C=CCC(=[OH+])C(C)(C)C
1. C=CC.CC(C)(C)C#[O+]; barrier 0.85 ± 0.02 eV; reaction energy +0.68 ± 0.02 eV
2. [CH2+]/C=C\C(O)C(C)(C)C; barrier 1.63 ± 0.02 eV; reaction energy +1.24 ± 0.02 eV
3. CC(C)(C)C1=[O+]CCC1; barrier 1.63 ± 0.02 eV; reaction energy -0.70 ± 0.02 eV
4. C=C/C=C(\[OH2+])C(C)(C)C; barrier 2.99 ± 0.02 eV; reaction energy +1.22 ± 0.02 eV